Calculated reaction energies (gas phase, electronic energies; relative to separate molecules; from a machine-learned potential, ±0.7 kcal/mol)

{"reactant": "O=CCC(=O)C1=CN1", "reactions_kcal_mol": [{"product": "O=C1C[C@H](O)[C@@H]2N=C12", "reaction_energy": -18.7}, {"product": "O=C/C=C(/O)C1=CN1", "reaction_energy": 2.3, "type": "[1,3] hydrogen shift"}]}

{"reactant": "C=CN(C)C.OCC1CO1", "reactions_kcal_mol": [{"product": "C[C@H](OC[C@H]1CO1)N(C)C", "reaction_energy": -15.2, "type": "addition"}, {"product": "C=C[N+](C)(C)C(C[O-])CO", "reaction_energy": 20.8}, {"product": "CN(C)CCOCC1CO1", "reaction_energy": -8.7, "type": "addition"}, {"product": "CN(C)CC[C@H]1O[C@@H]1CO", "reaction_energy": -22.4, "type": "addition"}]}